Reactions found by calculation (gas phase, no zero-point energy; reactants and products apart; closed-shell steps only)

reactant: CO[C:1](C(C)Cl)=[O:2].C[OH:3]
product: CO[C:1](C(C)Cl)([OH:2])[O:3]C
bonds: broken O3-H4; formed C1-O3, O2-H4
barrier: 38.0 ± 0.7 kcal/mol
reaction energy: -2.5 ± 0.6 kcal/mol

reactant: CO[C:2](=O)[CH:1](C)Cl.C[OH:3]
product: CO[C:2](=O)[O:3]C.C[CH2:1]Cl
bonds: broken C1-C2, O3-H4; formed C1-H4, C2-O3
barrier: 80.1 ± 0.6 kcal/mol
reaction energy: -8.1 ± 0.6 kcal/mol

reactant: CO[C:1](C(C)Cl)=[O:2].O[CH3:3]
product: CO[C@:1]([C@@H](C)Cl)([OH:2])[CH2:3]O
bonds: broken C3-H4; formed C1-C3, O2-H4
barrier: 82.9 ± 0.6 kcal/mol
reaction energy: -3.0 ± 0.6 kcal/mol

reactant: C[OH:3].ClCCc1ccc([C:1]#[N:2])cc1
product: C[O:3][C:1](c1ccc(CCCl)cc1)=[NH:2]
bonds: broken O3-H4; formed C1-O3, N2-H4
barrier: 51.6 ± 0.9 kcal/mol
reaction energy: -13.2 ± 0.9 kcal/mol

reactant: N#C[c:2]1cc[c:1](CCCl)cc1.O[CH3:3]
product: N#C[C@:2]1([CH2:3]O)C=C[C@H:1](CCCl)C=C1
bonds: broken C3-H4; formed C1-H4, C2-C3
barrier: 73.3 ± 0.9 kcal/mol
reaction energy: 13.4 ± 0.9 kcal/mol

reactant: CC(Cl)[C:1]#[CH:2].C[OH:3]
product: CC(Cl)/[CH:1]=[CH:2]/[O:3]C
bonds: broken O3-H4; formed C1-H4, C2-O3
barrier: 42.9 ± 0.5 kcal/mol
reaction energy: -35.8 ± 0.5 kcal/mol

reactant: CC(Cl)[C:1]#[CH:2].[CH3:3][OH:4]
product: CC(Cl)/[C:1](=[CH:2]/[CH3:3])[OH:4]
bonds: broken C3-O4; formed C1-O4, C2-C3
barrier: 75.1 ± 0.5 kcal/mol
reaction energy: -49.3 ± 0.5 kcal/mol

reactant: C[CH:1](CF)[Cl:2].C[OH:3]
product: C[CH:1](CF)[O:3]C.[ClH:2]
bonds: broken C1-Cl2, O3-H4; formed C1-O3, Cl2-H4
barrier: 55.3 ± 0.5 kcal/mol
reaction energy: 2.6 ± 0.5 kcal/mol

reactant: CC(Cl)[OH:1].[CH3:2][OH:3]
product: CC(Cl)[O:1][CH3:2].[OH2:3]
bonds: broken O1-H4, C2-O3; formed O1-C2, H4-O3
barrier: 70.8 ± 0.5 kcal/mol
reaction energy: -5.2 ± 0.4 kcal/mol

reactant: C[N:3]=[N+]=[N-:4].ClCC[C:1]#[N:2]
product: C[n:3]1n[n:4][n:2][c:1]1CCCl
bonds: formed C1-N3, N2-N4
barrier: 25.2 ± 0.6 kcal/mol
reaction energy: -29.6 ± 0.6 kcal/mol

reactant: C[N:3]=[N+]=[N-:4].ClCC[C:1]#[N:2]
product: C[n:3]1n[n:4][c:1](CCCl)[n:2]1
bonds: formed C1-N4, N2-N3
barrier: 29.4 ± 0.6 kcal/mol
reaction energy: -32.4 ± 0.6 kcal/mol